Computed reactant, transition state and product (electronic energies, gas phase; from a machine-learned potential, ±0.7 kcal/mol)

CCC(C)(CC(=N)O)OC → CCC(C)(CC(N)=O)OC ([1,3] hydrogen shift)

Start (Å)
C 1.1 0.7 1.8
C 0.0 1.0 0.8
C 0.1 0.0 -0.4
C -1.0 0.4 -1.4
C -0.1 -1.5 -0.0
C -1.3 -1.8 0.7
N -2.4 -2.3 0.2
O -1.3 -1.5 2.0
O 1.3 -0.0 -1.1
C 1.8 1.2 -1.6
H 1.2 1.5 2.6
H 1.0 -0.3 2.3
H 2.1 0.7 1.3
H -0.9 0.9 1.3
H 0.1 2.0 0.4
H -2.0 0.2 -1.0
H -1.0 -0.2 -2.3
H -1.0 1.4 -1.7
H -0.0 -2.1 -0.9
H 0.8 -1.7 0.6
H -2.4 -2.4 -0.8
H -2.1 -1.8 2.4
H 1.1 1.7 -2.3
H 1.9 2.0 -0.8
H 2.8 1.0 -2.0

Saddle point (Å), 33.9 kcal/mol above the start
C 1.2 0.7 1.8
C 0.1 1.0 0.8
C 0.1 0.0 -0.4
C -1.0 0.4 -1.4
C -0.0 -1.5 -0.0
C -1.3 -1.7 0.8
N -2.4 -2.2 0.4
O -1.3 -1.5 2.1
O 1.4 0.0 -1.1
C 1.8 1.3 -1.6
H 1.2 1.5 2.6
H 1.0 -0.2 2.3
H 2.2 0.7 1.3
H -0.9 0.9 1.3
H 0.2 2.0 0.4
H -2.0 0.2 -0.9
H -0.9 -0.2 -2.3
H -0.9 1.5 -1.7
H -0.0 -2.0 -0.9
H 0.8 -1.7 0.6
H -2.6 -2.5 -0.6
H -2.5 -2.0 1.7
H 1.2 1.7 -2.3
H 2.0 2.0 -0.8
H 2.8 1.1 -2.0

Product (Å), -11.4 kcal/mol from the start
C 1.4 0.7 1.8
C 0.2 1.0 0.9
C 0.1 0.1 -0.3
C -1.1 0.5 -1.2
C -0.1 -1.4 0.1
C -1.4 -1.7 0.8
N -2.3 -2.5 0.2
O -1.6 -1.2 2.0
O 1.3 0.0 -1.1
C 1.7 1.3 -1.6
H 1.6 1.5 2.5
H 1.2 -0.3 2.3
H 2.3 0.6 1.2
H -0.7 1.0 1.5
H 0.3 2.0 0.5
H -2.1 0.4 -0.6
H -1.2 -0.1 -2.1
H -1.0 1.6 -1.5
H -0.1 -2.0 -0.9
H 0.8 -1.7 0.7
H -2.1 -2.9 -0.7
H -3.1 -2.7 0.7
H 1.0 1.8 -2.2
H 2.1 1.9 -0.8
H 2.6 1.1 -2.2

Changing bonds at start, saddle and product (Å; atoms numbered as listed): O8-H22 0.97, 1.32, 2.48; N7-H22 2.23, 1.32, 1.00